Isomers, calculated energies in kcal/mol (electronic energies, gas phase; best shapes found; ±0.7 kcal/mol)

| isomer | energy |
|---|---|
| C[NH+](C)/N=C(\[O-])C/N=C/N | 0.0 |
| CN/N=C(/C/N=C/N)OC | 8.9 |
| CN/N=C(/CNC=N)OC | 9.2 |
| CNN1[C@@H](OC)C=N[C@@H]1N | 15.1 |

| isomer | energy |
|---|---|
| C#CC/C=N/C(=O)COC | 0.0 |
| COCC1=NC2CC2=CO1 | 17.3 |
| C#CC/C=[NH+]/C([O-])=C/OC | 27.6 |

| isomer | energy |
|---|---|
| FC(F)CC1N=C[SiH2]O1 | 0.0 |
| O=C(CC(F)F)/N=C\[SiH3] | 32.7 |
| O/C(CC(F)F)=N\C=[SiH2] | 53.3 |

| isomer | energy |
|---|---|
| CC(=O)C/C=N\C(=O)CN | 0.0 |
| CC(=O)/C=C\N=C(/O)CN | 3.7 |
| C=C/N=C(/CN)OC(C)=O | 5.0 |
| C[C@@]12C[C@@H](N=C(CN)O1)O2 | 12.6 |
| CC(=O)C/C=N\C1(O)CN1 | 28.6 |

| isomer | energy |
|---|---|
| CO/N=C\C(N)=O | 0.0 |
| CO[NH+]=C=C(N)[O-] | 33.9 |
| CONC(N)=C=O | 38.0 |
| CON=C=C(N)O | 44.0 |
| CO/[NH+]=C\C(=N)[O-] | 49.7 |

| isomer | energy |
|---|---|
| C=CNC(=O)C[Si](C)(C)C | 0.0 |
| C/C=N/C(=O)C[Si](C)(C)C | 5.0 |
| C/C=N/C(O)=C/[Si](C)(C)C | 19.2 |
| CC/N=C1/OC1[Si](C)(C)C | 45.2 |